Computed reactions, easiest found (electronic energies, gas phase; reactants and products apart; closed-shell steps only)

CCN=C=C1CC1C
* C=C.C[C@@H]1C[C@@H]1C#N, Ea = 35 ± 1 kcal/mol, ΔE = -15 ± 1 kcal/mol
* C=C.C[C@@H]1C[C@H]1C#N, Ea = 35 ± 1 kcal/mol, ΔE = -15 ± 1 kcal/mol
* C=CCC#CNCC, Ea = 50 ± 1 kcal/mol, ΔE = 0 ± 1 kcal/mol
* C/C=N/C#CCCC, Ea = 69 ± 1 kcal/mol, ΔE = -11 ± 1 kcal/mol
* C/C=N/C#CC(C)C, Ea = 69 ± 1 kcal/mol, ΔE = -11 ± 1 kcal/mol

CC#CC=C=N.C[C@@H]1C(=S)[C@H]1Cl
* CC1=CC1=S.CC=C=CC#N.Cl, Ea = 39 ± 1 kcal/mol, ΔE = -9 ± 1 kcal/mol
* CC#C[C@@H](C=N)SC1=C(C)[C@@H]1Cl, Ea = 43 ± 1 kcal/mol, ΔE = -24 ± 1 kcal/mol

C[C@@]1(F)CO[C@@]1(F)Cl
* C=C(C)F.O=C(F)Cl, Ea = 60 ± 1 kcal/mol, ΔE = -2 ± 1 kcal/mol
* CC(F)(CCl)C(=O)F, Ea = 65 ± 1 kcal/mol, ΔE = -25 ± 1 kcal/mol
* C=C1COC1(F)Cl.F, Ea = 70 ± 1 kcal/mol, ΔE = +19 ± 1 kcal/mol
* C/C(F)=C(/F)Cl.C=O, Ea = 75 ± 2 kcal/mol, ΔE = +27 ± 1 kcal/mol
* CC1=COC1(F)Cl.F, Ea = 76 ± 1 kcal/mol, ΔE = +24 ± 1 kcal/mol
* C[C@](F)(Cl)[C@@]1(F)CO1, Ea = 80 ± 1 kcal/mol, ΔE = +6 ± 1 kcal/mol
* CC1(C(F)(F)Cl)CO1, Ea = 82 ± 1 kcal/mol, ΔE = +5 ± 1 kcal/mol

CC1(C)SC1(C)CO
* CC(=S)C(C)(C)CO, Ea = 51 ± 1 kcal/mol, ΔE = +1 ± 1 kcal/mol
* CC(C)(S)C1(C)CO1, Ea = 52 ± 1 kcal/mol, ΔE = +14 ± 1 kcal/mol
* C=C(C)C(C)(S)CO, Ea = 56 ± 1 kcal/mol, ΔE = +6 ± 1 kcal/mol
* C=C(CO)C(C)(C)S, Ea = 59 ± 1 kcal/mol, ΔE = +8 ± 1 kcal/mol
* C/C(=C\O)C(C)(C)S, Ea = 59 ± 1 kcal/mol, ΔE = +3 ± 1 kcal/mol
* C=O.CC1SC1(C)C, Ea = 87 ± 1 kcal/mol, ΔE = +20 ± 1 kcal/mol

C=C(SC)C(C)N=O
* C=C(SC)/C(C)=[NH+]\[O-], Ea = 45 ± 1 kcal/mol, ΔE = -9 ± 1 kcal/mol
* C=CC(=C)SC.N=O, Ea = 48 ± 1 kcal/mol, ΔE = +26 ± 1 kcal/mol
* C=C=CC.CSN=O, Ea = 56 ± 1 kcal/mol, ΔE = +31 ± 1 kcal/mol
* C#CSC.C/C=N\O, Ea = 60 ± 1 kcal/mol, ΔE = +24 ± 1 kcal/mol
* C=C(SC)/C(C)=N\O, Ea = 64 ± 1 kcal/mol, ΔE = -17 ± 1 kcal/mol
* C=C(SC)/C(C)=N/O, Ea = 64 ± 1 kcal/mol, ΔE = -18 ± 1 kcal/mol

C/C=N\C(F)=S.N=CCC(=N)F
* C[C@@H]1N=C(F)S[C@@H](CC(=N)F)N1, Ea = 5 ± 1 kcal/mol, ΔE = -37 ± 1 kcal/mol
* C/C=N\C(F)SN/C=C/C(=N)F, Ea = 47 ± 1 kcal/mol, ΔE = -5 ± 1 kcal/mol
* CC/N=C(/F)SC(C=N)C(=N)F, Ea = 50 ± 2 kcal/mol, ΔE = -12 ± 1 kcal/mol

CC1=NC(N)C=CN1
* Cc1ncccn1.N, Ea = 40 ± 1 kcal/mol, ΔE = -6 ± 1 kcal/mol
* CC#N.N=C/C=C\N, Ea = 47 ± 1 kcal/mol, ΔE = +16 ± 1 kcal/mol
* C=C1NC=CC(N)N1, Ea = 63 ± 1 kcal/mol, ΔE = +13 ± 1 kcal/mol
* C=CN/C(C)=N\C=N, Ea = 76 ± 1 kcal/mol, ΔE = +19 ± 1 kcal/mol
* CC1=NC[C@@H]2[C@H](N)N12, Ea = 76 ± 1 kcal/mol, ΔE = +20 ± 1 kcal/mol

C=NC(=C)C(CS)(OC)ON
* C=N[C@@]1(C)SC[C@]1(OC)ON, Ea = 41 ± 1 kcal/mol, ΔE = -7 ± 1 kcal/mol
* C/N=C1\CSCC1(OC)ON, Ea = 48 ± 1 kcal/mol, ΔE = -20 ± 1 kcal/mol
* C=N/C(C)=C(\CS)ON.C=O, Ea = 51 ± 1 kcal/mol, ΔE = +11 ± 1 kcal/mol